Computed reactions, easiest found (gas phase, electronic energies; relative to separate molecules; products apart, ions in contact; closed-shell steps only; from a machine-learned potential)

Reactions of CCCC[C@H](CN)C[C@@H](C)F
* C=C(CCCC)CC(C)F.N, reaction energy 12.4 ± 0.8 kcal/mol; barrier 73.9 ± 0.8 kcal/mol  (loss of ammonia)
* CC(F)/C=C\CN.CCCC, reaction energy 24.7 ± 0.8 kcal/mol; barrier 112.9 ± 0.8 kcal/mol

Reactions of C=C=C=C(C#CF)C=C
* C=CC1=C=C(F)CC#C1, reaction energy 26.6 ± 0.6 kcal/mol; barrier 45.5 ± 0.7 kcal/mol  (ring closure (ring of 6))
* C#CC1=C(C=C)C/1=C\F, reaction energy -1.9 ± 0.6 kcal/mol; barrier 48.8 ± 0.7 kcal/mol
* C#C.C=C=C=C=C=CF, reaction energy 33.0 ± 0.7 kcal/mol; barrier 67.1 ± 0.7 kcal/mol  (loss of acetylene)

Reactions of C1=CSC=NO1.N=C=C(S)C=O
* C1=CSC=[NH+]O1.N#C/C(S)=C\[O-], reaction energy 1.1 ± 0.8 kcal/mol; barrier 6.0 ± 0.8 kcal/mol  (hydrogen transfer between molecules)
* N#C/C(S)=C\OC1NOC=CS1, reaction energy -16.2 ± 0.8 kcal/mol; barrier 10.1 ± 0.8 kcal/mol  (addition)

Reactions of CC(=O)NC1=NC[S+](C)O1
* C=[S+]CNC(=O)NC(C)=O, reaction energy -5.3 ± 0.7 kcal/mol; barrier 57.6 ± 0.7 kcal/mol
* C=[S+]C/N=C(\O)NC(C)=O, reaction energy -0.4 ± 0.7 kcal/mol; barrier 67.0 ± 0.7 kcal/mol
* C=[S+]C/N=C(\[O-])[NH2+]C(C)=O, reaction energy 18.3 ± 0.7 kcal/mol; barrier 68.9 ± 0.7 kcal/mol
* CS/C=[NH+]\C(=O)NC(C)=O, reaction energy -20.9 ± 0.7 kcal/mol; barrier 73.2 ± 0.8 kcal/mol
* C=C(O)NC1=NC[S+](C)O1, reaction energy 15.5 ± 0.7 kcal/mol; barrier 73.3 ± 0.7 kcal/mol  ([1,3] hydrogen shift)
* CS/C=N\C(=O)[NH2+]C(C)=O, reaction energy -10.2 ± 0.7 kcal/mol; barrier 104.6 ± 0.7 kcal/mol

Reactions of C/C(F)=C(/O)C(C)N
* C=C(F)/C(O)=C/C.N, reaction energy 14.7 ± 0.6 kcal/mol; barrier 61.3 ± 0.6 kcal/mol  (loss of ammonia)
* C[C@H]1N[C@@]1(O)[C@H](C)F, reaction energy 8.9 ± 0.6 kcal/mol; barrier 73.8 ± 0.6 kcal/mol
* C[C@H]1N[C@]1(O)[C@H](C)F, reaction energy 8.1 ± 0.6 kcal/mol; barrier 75.9 ± 0.6 kcal/mol
* CC(N)=C=C(C)F.O, reaction energy 24.6 ± 0.6 kcal/mol; barrier 91.4 ± 0.6 kcal/mol  (loss of water)

Reactions of CSC1=C(N)[C@H]2S[C@@H]12
* CS[C@@]12S[C@@H]1C=C2N, reaction energy 2.5 ± 0.6 kcal/mol; barrier 20.6 ± 2.1 kcal/mol  ([1,3] shift of a group)
* CSc1cscc1N, reaction energy -50.2 ± 0.6 kcal/mol; barrier 38.0 ± 2.1 kcal/mol  (ring opening)
* CSC1=CC(=S)C1N, reaction energy -16.0 ± 0.6 kcal/mol; barrier 45.4 ± 0.6 kcal/mol
* CSC1C(=S)C=C1N, reaction energy -23.0 ± 0.6 kcal/mol; barrier 48.5 ± 0.6 kcal/mol
* CSC(=C=N)C1CS1, reaction energy -8.2 ± 0.6 kcal/mol; barrier 84.0 ± 0.6 kcal/mol

Reactions of CC1=CC=CC1.CCCN1CC1
* C[C@H](CN1CC1)[C@@]1(C)C=CCC1, reaction energy -16.6 ± 0.8 kcal/mol; barrier 53.3 ± 0.9 kcal/mol  (addition)
* C[C@H]1C=C[C@H]([C@@H](C)CN2CC2)C1, reaction energy -17.7 ± 0.8 kcal/mol; barrier 60.0 ± 2.2 kcal/mol  (addition)

Reactions of C=C(CC)C(=N)[SiH3]
* CCC1=C([SiH3])NC1, reaction energy 16.6 ± 0.5 kcal/mol; barrier 47.6 ± 0.5 kcal/mol  (ring closure (ring of 4))
* C=C([C]N[SiH3])CC, reaction energy 23.1 ± 0.5 kcal/mol; barrier 86.4 ± 2.1 kcal/mol  ([1,2] shift of a group)

Reactions of B[C@H](O)CC[C@@H](C)N
* CC(N)CCBCO, reaction energy -9.5 ± 0.6 kcal/mol; barrier 18.6 ± 0.6 kcal/mol
* BC(C)(N)CCCO, reaction energy 1.5 ± 0.6 kcal/mol; barrier 51.8 ± 0.6 kcal/mol
* B/C=C/CC(C)N.O, reaction energy 1.3 ± 0.6 kcal/mol; barrier 63.7 ± 0.6 kcal/mol  (loss of water)
* BC(O)CCC=C.N, reaction energy 16.6 ± 0.6 kcal/mol; barrier 72.5 ± 0.6 kcal/mol  (loss of ammonia)
* B=CCCC(C)N.O, reaction energy 24.2 ± 0.6 kcal/mol; barrier 84.4 ± 0.6 kcal/mol  (loss of water)

Reactions of C=C(C=S)C(C)CC
* CCC(C)C1=CSC1, reaction energy 3.8 ± 0.6 kcal/mol; barrier 33.2 ± 0.6 kcal/mol  (ring closure (ring of 4))
* C/C=C\C.C=C=CS, reaction energy 42.4 ± 0.6 kcal/mol; barrier 65.3 ± 0.6 kcal/mol
* CC1CCC/C1=C\S, reaction energy -13.1 ± 0.6 kcal/mol; barrier 69.8 ± 0.7 kcal/mol
* C[C@H]1CCC[C@H]1C=S, reaction energy -10.0 ± 0.6 kcal/mol; barrier 91.2 ± 0.6 kcal/mol

Reactions of C=C(C#N)C(C)F
* [C-]#[N+]C(=C)C(C)F, reaction energy 21.9 ± 0.5 kcal/mol; barrier 61.0 ± 0.5 kcal/mol  ([1,2] shift of a group)
* C=CC(=C)C#N.F, reaction energy 12.0 ± 0.5 kcal/mol; barrier 65.1 ± 0.5 kcal/mol  (loss of hydrogen fluoride)
* C=C=C=N.C=CF, reaction energy 68.5 ± 0.5 kcal/mol; barrier 83.7 ± 0.5 kcal/mol
* C=C1C(=N)CC1F, reaction energy 24.2 ± 0.5 kcal/mol; barrier 107.4 ± 0.6 kcal/mol
* CC(F)C1=CC1=N, reaction energy 48.4 ± 0.5 kcal/mol; barrier 112.9 ± 0.5 kcal/mol
* C#CC(C)F.[C-]#[NH+], reaction energy 60.5 ± 0.5 kcal/mol; barrier 118.8 ± 0.5 kcal/mol

Reactions of C#COC(O)C(Br)=C=O
* O=C=CC(=O)/C(Br)=C/O, reaction energy -59.1 ± 0.6 kcal/mol; barrier 13.5 ± 0.6 kcal/mol  ([3,3] sigmatropic shift)
* C=C=O.O=C=C(Br)C=O, reaction energy -27.8 ± 0.6 kcal/mol; barrier 15.8 ± 0.6 kcal/mol  (loss of ketene)
* C#CO.O=C=C(Br)C=O, reaction energy 5.8 ± 0.7 kcal/mol; barrier 29.1 ± 0.7 kcal/mol
* C#COC=O.O=C=CBr, reaction energy 7.4 ± 0.6 kcal/mol; barrier 61.7 ± 0.6 kcal/mol